Calculated reactions, lowest barriers found (gas phase, no zero-point energy; products apart; ±2 kJ/mol)

C=C[C@@H]1[C@H](O)[C@]1(C)Cl
- C=C/C=C(/C)C=O.Cl: barrier 122 kJ/mol   ΔE = -29 kJ/mol  (loss of hydrogen chloride)
- C/C=C/C(C)(Cl)C=O: barrier 153 kJ/mol   ΔE = -84 kJ/mol
- C=C(Cl)C(O)/C=C/C: barrier 239 kJ/mol   ΔE = -35 kJ/mol
- C[C@@]1(Cl)[C@@H]2CCO[C@@H]21: barrier 321 kJ/mol   ΔE = -32 kJ/mol